Easiest reactions found, calculated (gas phase, no zero-point energy; products apart; ±0.8 kcal/mol)

From C=C[C@@H]1C=C[C@@H]1N(O)[C@@H](O)S
→ C=CC1C=CC1[NH+](O)C(O)[S-]: barrier 27.7 kcal/mol; energy change 7.8 kcal/mol
→ C=C/C=C\C=C\N(O)C(O)S: barrier 29.9 kcal/mol; energy change -15.4 kcal/mol
→ C=C[C@@H]1C=C[C@@H]1N(O)C=S.O: barrier 40.5 kcal/mol; energy change -3.3 kcal/mol
→ C=C[C@@H]1C[C@@H]2S[C@H](O)N(O)[C@H]12: barrier 59.8 kcal/mol; energy change -23.2 kcal/mol
→ C=C[C@@H]1C=C/C1=N/[C@@H](O)S.O: barrier 63.0 kcal/mol; energy change -27.7 kcal/mol

---

From C#C/N=N\C(N)(/C=N/S)CO
→ C#C.N#N.N=C(/C=N/S)CO: barrier 26.6 kcal/mol; energy change -48.8 kcal/mol
→ C#CN/N=C(N)/C=N/S.C=O: barrier 39.5 kcal/mol; energy change -3.2 kcal/mol
→ N[C@@]1(/C=N/S)[N-][N+]#CC[C@H]1O: barrier 59.5 kcal/mol; energy change 6.0 kcal/mol